Calculated reactions, lowest barriers found (gas phase, no zero-point energy; products apart; machine-learned potential, ±0.7 kcal/mol)

**C=C(Cl)/N=C(\CS)NNC**
* CNNC1(/N=C(\C)Cl)CS1, activation energy 31.1 kcal/mol; energy change 8.8 kcal/mol
* C=C(Cl)NC(=N)CS.C=N, activation energy 51.3 kcal/mol; energy change -1.7 kcal/mol